Reactions found by calculation (gas phase, electronic energies; reactants and products apart)

N=[C:1]=NCC(F)F.[O-][N+]#[CH:2] → [NH-]/[C:1](=N/CC(F)F)[CH:2]=[N+]=O (addition): formed C1–C2; barrier 34.4 ± 2.2 kcal/mol, ΔE = 19.7 ± 2.1 kcal/mol

FC(F)[CH2:1][N:2]=C=[NH:3].[N+](#[CH:4])[O-:5] → C(#[N:2])[NH2:3].FC(F)[CH2:1][O:5][N+]#[C-:4] (exchange): broken C1–N2, C4–H6; formed C1–O5, N3–H6; barrier 83.7 ± 0.7 kcal/mol, ΔE = 15.2 ± 0.7 kcal/mol


CN=[C:1]=[NH:2].[N+](#[CH:3])[O-:4] → C/N=[c:1]1/[nH:2][cH:3]n[o:4]1 ([3+2] cycloaddition): formed C1–O4, N2–C3; barrier 18.1 ± 0.5 kcal/mol, ΔE = -52.2 ± 0.5 kcal/mol

C[N:1]=[C:2]=N.[N+](#[CH:3])[O-:4] → C[n:1]1[c:2](=N)[o:4]n[cH:3]1 ([3+2] cycloaddition): formed N1–C3, C2–O4; barrier 21.3 ± 0.5 kcal/mol, ΔE = -57.5 ± 0.5 kcal/mol

CN=[C:1]=[NH:2].[N+](#[CH:3])[O-:4] → C/N=[c:1]1\[nH:2][cH:3]n[o:4]1 ([3+2] cycloaddition): formed C1–O4, N2–C3; barrier 26.6 ± 0.5 kcal/mol, ΔE = -49.1 ± 0.5 kcal/mol

CN=[C:1]=N.[O-][N+]#[CH:2] → C/N=[C:1](/[NH-])[CH:2]=[N+]=O (addition): formed C1–C2; barrier 33.5 ± 2.1 kcal/mol, ΔE = 19.0 ± 2.1 kcal/mol


N=[C:2]=[N:1]C[SiH3].c1c[cH:4]o[cH:3]1 → N=[C:2]1[N:1](C[SiH3])[C@H:3]2C=C[C@@H:4]1O2 ([4+2] cycloaddition): formed N1–C3, C2–C4; barrier 35.2 ± 0.7 kcal/mol, ΔE = -1.4 ± 0.7 kcal/mol

[SiH3]C[N:1]=C=[NH:2].c1c[cH:3][cH:4]o1 → [SiH3]C[N:1](C#[N:2])[CH:3]1C=CO[CH2:4]1 (addition): broken N2–H5; formed N1–C3, H5–C4; barrier 35.4 ± 0.7 kcal/mol, ΔE = -5.1 ± 0.7 kcal/mol

N=C=NC[SiH3:1].c1c[cH:3]o[cH:2]1 → N=C=NC[SiH2:1][CH:3]1C=C[CH2:2]O1 (addition): broken Si1–H4; formed Si1–C3, H4–C2; barrier 36.1 ± 0.7 kcal/mol, ΔE = -7.3 ± 0.7 kcal/mol

[SiH3]CN=C=[NH:1].c1c[cH:2][cH:3]o1 → [SiH3]CN=C=[N:1][CH:2]1C=CO[CH2:3]1 (addition): broken N1–H4; formed N1–C2, H4–C3; barrier 51.3 ± 2.1 kcal/mol, ΔE = -0.6 ± 0.7 kcal/mol

N=[C:2]=[N:1]C[SiH3].c1c[cH:3]co1 → N=[C:2]([NH:1]C[SiH3])[c:3]1ccoc1 (addition): broken C3–H4; formed N1–H4, C2–C3; barrier 56.6 ± 0.8 kcal/mol, ΔE = -25.5 ± 0.7 kcal/mol


C[N:1]=C=[NH:2].c1c[cH:3][cH:4]o1 → C[N:1](C#[N:2])[CH:4]1OC=C[CH2:3]1 (addition): broken N2–H5; formed N1–C4, H5–C3; barrier 36.2 ± 0.6 kcal/mol, ΔE = -10.4 ± 0.6 kcal/mol

CN=[C:1]=[NH:2].c1c[cH:4]o[cH:3]1 → C/N=[C:1]1/[NH:2][C@H:3]2C=C[C@@H:4]1O2 ([4+2] cycloaddition): formed C1–C4, N2–C3; barrier 36.5 ± 0.6 kcal/mol, ΔE = 1.4 ± 0.7 kcal/mol

C[N:1]=C=[NH:2].c1c[cH:3][cH:4]o1 → C[N:1](C#[N:2])[CH:3]1C=CO[CH2:4]1 (addition): broken N2–H5; formed N1–C3, H5–C4; barrier 37.0 ± 0.6 kcal/mol, ΔE = -5.7 ± 0.6 kcal/mol

N=[C:2]=N[CH3:1].c1c[cH:3][cH:4]o1 → N=[C:2](N=[CH2:1])[CH:4]1OC=C[CH2:3]1 (addition): broken C1–H5; formed C2–C4, H5–C3; barrier 43.3 ± 0.7 kcal/mol, ΔE = -3.9 ± 0.6 kcal/mol

CN=C=[NH:1].c1c[cH:2][cH:3]o1 → CN=C=[N:1][CH:3]1OC=C[CH2:2]1 (addition): broken N1–H4; formed N1–C3, H4–C2; barrier 55.5 ± 0.6 kcal/mol, ΔE = -3.8 ± 0.6 kcal/mol